[R]C(=O)CCC(N)=O: computed barriers for 6 substituents R (electronic energies, gas phase; closed-shell steps only; lowest routes found; ±3 kJ/mol)

R = acetoxy: CC(=O)OC(=O)CCC(N)=O → CC(=O)OC1(O)CC=C(N)O1

| R | barrier (kJ/mol) | reaction energy (kJ/mol) |
|---|---|---|
| formyl | 211 | 75 |
| hydroxymethyl | 209 | 85 |
| methylthio | 233 | 127 |
| H | 210 | 80 |
| acetoxy | 240 | 90 |
| ethynyl | 219 | 96 |